Loss of methane, calculated barrier (electronic energies, gas phase; closed-shell steps only; ±2 kJ/mol)

barrier in kJ/mol
CC/C(NS)=C(\C)O | C.CCC(=C=O)NS | 396
CC(=O)C/C=C(/C)[O-] | C.Cc1ccc([O-])o1 | 247
C/C(O)=C1\NCCCO1 | C.O=C=C1NCCCO1 | 433
C/C([O-])=C/N | C.NC#C[O-] | 316
C/C=C(/C)SC | C.C=CC(C)=S | 289
CS/C(C)=C(\C)CF | C.C=C(CF)C(C)=S | 289